Loss of hydrogen chloride: 11 computed examples (gas phase, electronic energies; products apart; closed-shell steps only; ±0.6 kcal/mol)

(barrier, reaction energy; kcal/mol)
C#COC(Cl)(OC)C1=CN1 | C#CO/C(OC)=C1C=N\1.Cl | 20.6 | 1.5
C=NCC(O)(S)Cl | C=NCC(O)=S.Cl | 25.5 | 4.8
C=COC(N)(F)Cl | C=COC(=N)F.Cl | 27.1 | 9.1
C=C(Br)C(=O)C(C)(O)Cl | C=C(Br)C(=O)C(C)=O.Cl | 34.2 | 9.3
C[C@@H]1CC[C@@]1(Cl)ON | CC1CC=C1ON.Cl | 37.2 | 24.6
C/C(=C(/N)Cl)C(C)N | CC(=C=N)C(C)N.Cl | 41.1 | 25.1
CC1(Cl)CNOC1 | C=C1CNOC1.Cl | 51.1 | 21.7
C=CCC(Cl)C(C)C | C=CCC=C(C)C.Cl | 53.9 | 18.6
CCO[C@@]1(Cl)C[C@@H]1C | CCOC1=CC1C.Cl | 56.5 | 42.5
C/C=C/C(C)(N)Cl | C=C(N)/C=C/C.Cl | 77.2 | 17.1
CP(C)C1CCC=C1CCl | CP1CCC2=CCCC21.Cl | 85.0 | 4.2